Calculated reactions (gas phase, no zero-point energy; relative to separate molecules; products apart, ions in contact; closed-shell steps only)

C[SiH2]CC1=[CH:1]NC[CH:2]1[S:3][CH3:4] → C[SiH2]CC1=[CH:2]CN[CH2:1]1.[S:3]=[CH2:4] (fragmentation): broken C2–S3, C4–H5; formed C1–H5; Ea = 47.8 ± 0.7 kcal/mol   ΔE = 32.4 ± 0.7 kcal/mol

C[SiH2]CC1=C[NH:1]C[CH:2]1[S:3]C → C[SH:3].C[SiH2]CC1=[CH:2]C[N:1]=C1 (loss of methanethiol): broken N1–H4, C2–S3; formed S3–H4; Ea = 49.3 ± 0.7 kcal/mol   ΔE = 13.3 ± 0.7 kcal/mol

C[SiH2]C[C:1]1=C[NH:2][CH2:3]C1SC → C[SiH2]C[C@:1]1(C=[NH:2])[C@H](SC)[CH2:3]1 ([1,3] shift of a group): broken N2–C3; formed C1–C3; Ea = 74.7 ± 2.1 kcal/mol   ΔE = 16.4 ± 0.7 kcal/mol

C[SiH2]CC1=C[NH:1][CH2:2][CH:3]1SC → C[SiH2]C/C(C=[NH:1])=[C:3](\SC)[CH3:2] (rearrangement): broken N1–C2, C3–H4; formed C2–H4; Ea = 84.0 ± 0.7 kcal/mol   ΔE = 6.0 ± 0.7 kcal/mol

CSC1CNC=[C:3]1[CH2:2][SiH2:1]C → CSC1CNC=[C:3]1[SiH:1](C)[CH3:2] (rearrangement): broken Si1–H4, C2–C3; formed Si1–C3, C2–H4; Ea = 99.4 ± 0.7 kcal/mol   ΔE = -13.2 ± 0.7 kcal/mol

C[SiH2]C[C:1]1=[CH:2]NCC1S[CH3:3] → C[SiH2]C[C@@:1]12[C@@H](CN[CH2:2]1)S[CH2:3]2 (rearrangement): broken C3–H4; formed C1–C3, C2–H4; Ea = 100.7 ± 0.7 kcal/mol   ΔE = 0.0 ± 0.7 kcal/mol

---

BrC1=[N:1][C@H]2CCO[C@H:2]2[O:3]1 → BrC([N:1]1[C@H]2CCO[C@H:2]21)=[O:3] ([1,3] shift of a group): broken C2–O3; formed N1–C2; Ea = 37.9 ± 0.6 kcal/mol   ΔE = 15.3 ± 0.6 kcal/mol

Br[C:1]1=N[C@@H:2]2[C@H](O1)O[CH2:4][CH2:3]2 → Br[C@@H:1]1N=[CH:2][C@@H](O[CH:4]=[CH2:3])O1 (rearrangement): broken C2–C3, C4–H5; formed C1–H5; Ea = 74.3 ± 0.6 kcal/mol   ΔE = 25.8 ± 0.6 kcal/mol

BrC1=N[C@H:1]2[CH2:2]CO[C@H:3]2[O:4]1 → BrC(/N=[CH:1]\[CH:3]1OC[CH2:2]1)=[O:4] (rearrangement): broken C1–C2, C3–O4; formed C2–C3; Ea = 75.9 ± 0.7 kcal/mol   ΔE = 24.8 ± 0.6 kcal/mol

BrC1=[N:1][C@@H:2]2[C@@H](OC[CH2:3]2)O1 → BrC(OC1OC[CH:3]=[CH:2]1)=[NH:1] (rearrangement): broken N1–C2, C3–H4; formed N1–H4; Ea = 76.3 ± 0.6 kcal/mol   ΔE = 15.3 ± 0.6 kcal/mol

BrC1=N[C@@H]2[C@H](O1)[O:3][CH2:2][CH2:1]2 → BrC1=N[C@@H]([CH:1]=[CH2:2])[C@@H]([OH:3])O1 (rearrangement): broken C1–H4, C2–O3; formed O3–H4; Ea = 85.0 ± 0.6 kcal/mol   ΔE = 12.9 ± 0.6 kcal/mol

---

C[C@@H](Br)[C@@:1](CO)([NH2:2])[OH:3] → CC(Br)[C:1](CO)=[O:3].[NH3:2] (loss of ammonia): broken C1–N2, O3–H4; formed N2–H4; Ea = 42.8 ± 0.6 kcal/mol   ΔE = 12.7 ± 0.6 kcal/mol

N[C@](O)(CO)[C@@H:2]([CH3:1])[Br:3] → NC(O)(CO)[CH:2]=[CH2:1].[BrH:3] (loss of hydrogen bromide): broken C1–H4, C2–Br3; formed Br3–H4; Ea = 58.9 ± 0.6 kcal/mol   ΔE = 26.2 ± 0.6 kcal/mol

C[C@@H](Br)[C@@:1](CO)([NH2:2])[OH:3] → CC(Br)[C:1](CO)=[NH:2].[OH2:3] (loss of water): broken C1–O3, N2–H4; formed O3–H4; Ea = 62.3 ± 0.6 kcal/mol   ΔE = 15.9 ± 0.6 kcal/mol

C[C@@H:1](Br)[C@:2](N)(CO)[OH:3] → C[CH2:1]Br.N[C:2](CO)=[O:3] (fragmentation): broken C1–C2, O3–H4; formed C1–H4; Ea = 79.2 ± 0.6 kcal/mol   ΔE = 2.3 ± 0.6 kcal/mol

---

CN[C:1]1([OH:2])C(=C=O)[CH2:3]1 → CN[C:1](C(=C=O)[CH3:3])=[O:2] (rearrangement): broken C1–C3, O2–H4; formed C3–H4; Ea = 32.7 ± 0.6 kcal/mol   ΔE = -48.9 ± 0.6 kcal/mol

C[NH:1][C:2]1([OH:3])CC1=C=O → C[NH2:1].O=C=C1C[C:2]1=[O:3] (loss of methylamine): broken N1–C2, O3–H4; formed N1–H4; Ea = 38.0 ± 0.6 kcal/mol   ΔE = 18.4 ± 0.6 kcal/mol

C[NH:1][C:2]1([OH:3])CC1=C=O → C/[N:1]=[C:2]1/CC1=C=O.[OH2:3] (loss of water): broken N1–H4, C2–O3; formed O3–H4; Ea = 59.9 ± 0.6 kcal/mol   ΔE = 16.4 ± 0.6 kcal/mol

---

O=C(O)[C@:1]1([Br:2])O[C@H]([SiH3])[CH2:3]1 → O=C(O)[C:1]1=[CH:3]C([SiH3])O1.[BrH:2] (loss of hydrogen bromide): broken C1–Br2, C3–H4; formed Br2–H4; Ea = 43.0 ± 0.6 kcal/mol   ΔE = 22.3 ± 0.6 kcal/mol

O=C(O)[C@@]1(Br)C[C@@H:1]([SiH3:2])[O:3]1 → O=C(O)C1(Br)C[CH2:1][SiH2:2][O:3]1 (rearrangement): broken C1–O3, Si2–H4; formed C1–H4, Si2–O3; Ea = 52.9 ± 0.7 kcal/mol   ΔE = -59.7 ± 0.6 kcal/mol

O=C(O)[C@@:1]1(Br)[CH2:2][C@@H:3]([SiH3])[O:4]1 → O=C(O)[C:1](Br)=[O:4].[SiH3][CH:3]=[CH2:2] (retro-[2+2] cycloaddition): broken C1–C2, C3–O4; Ea = 53.5 ± 0.6 kcal/mol   ΔE = 3.7 ± 0.6 kcal/mol

O[C:2]([C@@]1(Br)C[C@@H]([SiH3:3])O1)=[O:1] → O[C@H:2]1[C@@]2(Br)C[C@H](O2)[SiH2:3][O:1]1 (rearrangement): broken Si3–H4; formed O1–Si3, C2–H4; Ea = 58.5 ± 0.6 kcal/mol   ΔE = -20.8 ± 0.7 kcal/mol

O=[C:1]([C@@]1(Br)C[C@@H]([SiH3:3])O1)[OH:2] → O=[CH:1][C@@]1(Br)C[C@@H]([SiH2:3][OH:2])O1 (rearrangement): broken C1–O2, Si3–H4; formed C1–H4, O2–Si3; Ea = 62.6 ± 0.7 kcal/mol   ΔE = -19.7 ± 0.6 kcal/mol

---

CCP1CC[CH2:1][C:2]1(C)[F:3] → CCP1CC[CH:1]=[C:2]1C.[FH:3] (loss of hydrogen fluoride): broken C1–H4, C2–F3; formed F3–H4; Ea = 49.8 ± 0.6 kcal/mol   ΔE = 10.9 ± 0.6 kcal/mol

CCP1CCC[C:1]1([CH3:2])[F:3] → CCP1CCC[C:1]1=[CH2:2].[FH:3] (loss of hydrogen fluoride): broken C1–F3, C2–H4; formed F3–H4; Ea = 54.5 ± 0.6 kcal/mol   ΔE = 14.1 ± 0.6 kcal/mol

CC[P:1]1CCC[C:2]1(F)[CH3:3] → CC[PH:1]CCC[C:2](F)=[CH2:3] (rearrangement): broken P1–C2, C3–H4; formed P1–H4; Ea = 72.4 ± 2.1 kcal/mol   ΔE = 22.4 ± 0.6 kcal/mol

---

C/C(=[N:1]/O)[N:2]1[CH2:3][CH2:4]1 → C/C([NH:1]O)=[N:2]/[CH:4]=[CH2:3] (rearrangement): broken N2–C3, C4–H5; formed N1–H5; Ea = 53.0 ± 2.1 kcal/mol   ΔE = -7.8 ± 0.5 kcal/mol

C/C(N1CC1)=[N:1]/[OH:2] → CC(=[N+]1CC1)[NH:1][O-:2] ([1,2] hydrogen shift): broken O2–H3; formed N1–H3; Ea = 59.8 ± 0.5 kcal/mol   ΔE = 14.4 ± 0.5 kcal/mol

C/C(=N/[OH:1])[N:2]1C[CH2:3]1 → C/C(N=[O:1])=[N:2]\C[CH3:3] (rearrangement): broken O1–H4, N2–C3; formed C3–H4; Ea = 62.2 ± 0.6 kcal/mol   ΔE = 5.0 ± 0.5 kcal/mol

O/[N:2]=C(\N1CC1)[CH3:1] → O[NH:2]C(N1CC1)=[CH2:1] ([1,3] hydrogen shift): broken C1–H3; formed N2–H3; Ea = 67.9 ± 0.5 kcal/mol   ΔE = 16.5 ± 0.5 kcal/mol

C1CN1/[C:2]([CH3:1])=[N:3]\[OH:4] → C1CN1/[C:2](=[N:3]\[CH3:1])[OH:4] (rearrangement): broken C1–C2, N3–O4; formed C1–N3, C2–O4; Ea = 90.3 ± 0.5 kcal/mol   ΔE = -27.8 ± 0.5 kcal/mol

---

NCC[CH2:1][NH:2][Br:3] → NCC[CH:1]=[NH2+:2].[Br-:3] (loss of bromide): broken C1–H4, N2–Br3; formed N2–H4; Ea = 53.6 ± 2.0 kcal/mol   ΔE = -17.1 ± 0.5 kcal/mol

NC[CH2:1][CH2:2][NH:3][Br:4] → NC[CH2:1][NH+:3]=[CH2:2].[Br-:4] (loss of bromide): broken C1–C2, N3–Br4; formed C1–N3; Ea = 64.7 ± 0.4 kcal/mol   ΔE = -9.4 ± 0.5 kcal/mol

BrNC[CH2:3][CH2:2][NH2:1] → BrNC[CH:3]=[CH2:2].[NH3:1] (loss of ammonia): broken N1–C2, C3–H4; formed N1–H4; Ea = 70.7 ± 0.4 kcal/mol   ΔE = 17.5 ± 0.4 kcal/mol

---

C=[N:2][S:3][CH2:4]N=[S:5].CCCN1C[NH:1]1 → C=[NH:2].CCCN1C[NH+:1]1[S:5]/N=[CH:4]/[S-:3] (exchange): broken N2–S3, C4–H6; formed N1–S5, N2–H6; Ea = 54.4 ± 2.2 kcal/mol   ΔE = 4.6 ± 0.8 kcal/mol

---

OC(O)CC([O:3][S:2][CH3:1])=[O:4] → OC(O)CC(=[O:3])[OH:4].[CH2:1]=[S:2] (fragmentation): broken C1–H5, S2–O3; formed O4–H5; Ea = 43.0 ± 0.6 kcal/mol   ΔE = 7.0 ± 0.6 kcal/mol

CSOC(=O)C[CH:1]([OH:2])[OH:3] → CSOC(=O)C[CH:1]=[O:3].[OH2:2] (loss of water): broken C1–O2, O3–H4; formed O2–H4; Ea = 49.3 ± 0.6 kcal/mol   ΔE = 14.8 ± 0.6 kcal/mol

CSO[C:1](CC(O)[OH:3])=[O:2] → CSO[C@:1]1([OH:2])C[C@H](O)[O:3]1 (rearrangement): broken O3–H4; formed C1–O3, O2–H4; Ea = 57.3 ± 0.6 kcal/mol   ΔE = 22.7 ± 0.6 kcal/mol

CSOC(=O)[CH2:1][CH:2](O)[OH:3] → CSOC(=O)/[CH:1]=[CH:2]/O.[OH2:3] (loss of water): broken C1–H4, C2–O3; formed O3–H4; Ea = 62.4 ± 0.6 kcal/mol   ΔE = 17.6 ± 0.6 kcal/mol

---

C[C@@H]1OC[C@@H]2[C@H]1[CH2:3][CH2:2][O:1]2 → C[C@@H]1OC[C@@H]([OH:1])[C@H]1[CH:3]=[CH2:2] (rearrangement): broken O1–C2, C3–H4; formed O1–H4; Ea = 84.8 ± 0.4 kcal/mol   ΔE = 11.0 ± 0.4 kcal/mol

C[C@@H]1O[CH2:1][C@@H:2]2[C@H]1CC[O:3]2 → C[C@@H]1O[C@@H:1]2[CH2:2][C@H]1CC[O:3]2 (rearrangement): broken C1–H4, C2–O3; formed C1–O3, C2–H4; Ea = 96.6 ± 0.4 kcal/mol   ΔE = -6.1 ± 0.4 kcal/mol

C[C@H]1[C@@H]2CCO[C@@H:3]2[CH2:2][O:1]1 → C[C@@H]([C@@H]1CCO[C:3]1=[CH2:2])[OH:1] (rearrangement): broken O1–C2, C3–H4; formed O1–H4; Ea = 104.3 ± 0.4 kcal/mol   ΔE = 6.9 ± 0.4 kcal/mol

C[C@@H]1OC[C@H:1]2[O:2]CC[C@@H:3]12 → CC1OC[CH:1]=[C:3]1CC[OH:2] (rearrangement): broken C1–O2, C3–H4; formed O2–H4; Ea = 105.6 ± 0.4 kcal/mol   ΔE = 10.6 ± 0.4 kcal/mol

---

CC1(C)[Si@H:1](C=[O:2])[C@:3]1(C(=O)F)[OH:4] → CC(C)(/[SiH:1]=C\[OH:2])[C:3](C(=O)F)=[O:4] (rearrangement): broken Si1–C3, O4–H5; formed O2–H5; Ea = 12.8 ± 0.8 kcal/mol   ΔE = 5.0 ± 0.8 kcal/mol

CC1(C)[Si@H:1](C=O)[C@@:2]1(O)[C:3](=O)[F:4] → CC(C)([SiH:1](C=O)[F:4])[C:2](O)=[C:3]=O (rearrangement): broken Si1–C2, C3–F4; formed Si1–F4; Ea = 19.1 ± 0.9 kcal/mol   ΔE = -36.8 ± 0.8 kcal/mol